Easiest reactions found, calculated (gas phase, electronic energies; reactants and products apart; closed-shell steps only)

CB(S)CF

| product | reaction energy (kcal/mol) | barrier (kcal/mol) |
|---|---|---|
| CB1CS1.F | 16 ± 1 | 54 ± 1 |
| C.FCB=S | 17 ± 1 | 56 ± 1 |
| CCB=S.F | -1 ± 1 | 58 ± 1 |
| CB=S.CF | 10 ± 1 | 64 ± 1 |
| F.SB1CC1 | 32 ± 1 | 77 ± 1 |
| C=BS.CF | 52 ± 1 | 80 ± 1 |

CC1(N=O)NP1.N[C@H]1S[C@H]2N[C@@H]12

| product | reaction energy (kcal/mol) | barrier (kcal/mol) |
|---|---|---|
| C/C(=[NH+]/P)N([O-])S[C@H]1N[C@H]1C=N | -20 ± 1 | 36 ± 2 |

CC(C)(C)C(=C=CO)ON

| product | reaction energy (kcal/mol) | barrier (kcal/mol) |
|---|---|---|
| CC(C)(C)C#CCO.N=O | 30 ± 2 | 53 ± 1 |
| CC(C)(C)C1=C(CO)NO1 | -4 ± 1 | 79 ± 1 |

NCC(=O)CNN

| product | reaction energy (kcal/mol) | barrier (kcal/mol) |
|---|---|---|
| NC/C(O)=C/NN | 8 ± 1 | 50 ± 1 |
| N.N=CC(=O)CN | -10 ± 1 | 61 ± 1 |
| C=N.NCC(N)=O | -17 ± 1 | 61 ± 1 |
| C=NN.NC[C]O | 68 ± 1 | 69 ± 1 |
| NC/C(O)=C\NN | 14 ± 1 | 71 ± 1 |
| N/C=C(/O)CNN | 11 ± 1 | 72 ± 1 |